Substituent effects on [R]NC(=S)NF ([1,3] hydrogen shift), calculated (gas phase, no zero-point energy; lowest routes found; machine-learned potential, ±0.4 kcal/mol)

R = silyl: FNC(=S)N[SiH3] → F/N=C(/S)N[SiH3]

barrier, reaction energy (kcal/mol)
- silyl  29.4  +2.3
- isopropenyl  30.5  +4.1
- H  31.6  +3.9
- amino  34.0  +7.1
- carboxymethyl  35.3  +6.4